Loss of methanethiol, calculated barrier and reaction energy (gas phase, electronic energies; products apart; closed-shell steps only)

(barrier, reaction energy; kJ/mol)
CSCCN → C1CN1.CS: 356 ± 2, 150 ± 1
CS[C@@H](C)CC[C@H](N)Cl → C=CCCC(N)Cl.CS: 297 ± 3, 104 ± 3
NCC(N)CS → CS.N=CCN: 434 ± 2, 83 ± 2
CS[C@@H]1C[C@H]1C(C)C → CC(C)C1C=C1.CS: 378 ± 2, 214 ± 2
CSC(N)(Cl)C(F)=C(C)C → CC(C)=C(F)C(=N)Cl.CS: 210 ± 9, 56 ± 3
CSCC(N)C1CC1 → CS.N=CCC1CC1: 350 ± 2, 81 ± 2
CSC(N)CS(C)(=O)=O → CS.CS(=O)(=O)CC=N: 209 ± 3, 80 ± 3
CSC(N)CCC(C)=O → CC(=O)CCC=N.CS: 205 ± 3, 77 ± 3
CSC1(O)CC[SiH2]C1 → CS.OC1=CC[SiH2]C1: 260 ± 2, 88 ± 2
CC[C@@H](SC)[C@@H](C)SCCN → C/C=C/C(C)SCCN.CS: 317 ± 9, 91 ± 3
CCC(S)(SC)SC → C/C=C(/S)SC.CS: 248 ± 9, 85 ± 2
CCC(S)(SC)SC → CCC(=S)SC.CS: 159 ± 2, 37 ± 2